Computed reactant, transition state and product (electronic energies, gas phase; machine-learned potential, ±0.5 kcal/mol)

N=C([O-])CC1CO1 → O=C1CC(C[O-])N1

Reactant (Å):
C -0.902 0.110 -0.341
C -0.067 0.195 -1.630
O -0.712 0.054 -2.705
N 1.219 0.402 -1.434
C -0.118 0.324 0.914
C 0.501 -0.783 1.616
O -0.697 -0.196 2.149
H -1.379 -0.872 -0.302
H -1.706 0.846 -0.412
H 1.641 0.430 -2.364
H 0.338 1.296 1.038
H 1.394 -0.619 2.207
H 0.381 -1.780 1.207

Transition state (Å), 22.1 kcal/mol above it:
C -1.035 0.093 -0.371
C -0.223 0.150 -1.665
O -0.645 0.055 -2.823
N 1.003 0.334 -1.179
C 0.110 0.332 0.572
C 0.500 -0.704 1.528
O -0.540 -0.292 2.330
H -1.492 -0.879 -0.200
H -1.809 0.858 -0.333
H 1.760 0.419 -1.851
H 0.336 1.339 0.876
H 1.514 -0.575 1.944
H 0.418 -1.723 1.114

Product (Å), at 5.0 kcal/mol:
C -1.170 0.220 -0.372
C -0.303 0.065 -1.626
O -0.484 -0.259 -2.781
N 0.824 0.434 -0.947
C 0.154 0.458 0.384
C 0.529 -0.669 1.351
O -0.217 -0.654 2.455
H -1.677 -0.688 -0.055
H -1.871 1.052 -0.419
H 1.775 0.188 -1.173
H 0.240 1.424 0.882
H 1.642 -0.555 1.516
H 0.452 -1.608 0.727

Changing bonds at start, saddle and product (Å; atoms numbered as listed): C5–O7 1.46, 1.98, 2.38; N4–C5 2.70, 1.96, 1.49